Easiest reactions found, calculated (gas phase, electronic energies; products apart, ions in contact; closed-shell steps only; ±0.02 eV)

CPC(Br)N(C)C

| product | barrier (eV) | reaction energy (eV) | kind |
|---|---|---|---|
| Br.C/P=C/N(C)C | 0.69 | 0.76 | loss of hydrogen bromide |
| CC(PBr)N(C)C | 1.49 | -0.33 |  |
| C/P=C/[NH+](C)C.[Br-] | 2.29 | 1.05 | loss of bromide |
| Br.CN(C)C1CP1 | 2.29 | 1.11 | loss of hydrogen bromide |
| C/P=C\[NH+](C)C.[Br-] | 2.32 | 1.21 | loss of bromide |
| C/N=C/PC.CBr | 3.14 | 0.80 | loss of bromomethane |

* * *

COC(C)(C)C(F)(Cl)Br

| product | barrier (eV) | reaction energy (eV) | kind |
|---|---|---|---|
| CO[C@](C)(Br)[C@](C)(F)Cl | 2.93 | -0.41 |  |
| C=C(C)C(F)(Cl)Br.CO | 3.00 | 0.74 | loss of methanol |
| COC(Cl)(Br)C(C)(C)F | 3.38 | -0.36 |  |
| COC[C@H](C)[C@@](F)(Cl)Br | 4.72 | 0.03 |  |
| CF.CO/C(C)=C(/Cl)Br | 5.01 | 1.20 | loss of fluoromethane |

* * *

C[C@H]1NCC[C@H](O)O1

| product | barrier (eV) | reaction energy (eV) | kind |
|---|---|---|---|
| CC(O)NCCC=O | 2.06 | 0.44 |  |
| C/C=N\CCC(O)O | 2.40 | 0.52 |  |
| C=N[C@H](C)O[C@H](C)O | 4.84 | 0.79 |  |

* * *

C=C(C)NC(C)=N

| product | barrier (eV) | reaction energy (eV) | kind |
|---|---|---|---|
| CC#N.CC(C)=N | 1.85 | 0.22 |  |
| C=C(C)/N=C(\C)N | 1.97 | -0.02 | [1,3] hydrogen shift |
| C=C=C.CC(=N)N | 2.56 | 1.51 |  |
| C#CC.CC(=N)N | 2.71 | 1.45 |  |
| CC(=N)N=C(C)C | 2.82 | -0.07 | [1,3] hydrogen shift |
| C.C=C(C)N=C=N | 4.23 | 0.87 | loss of methane |